Calculated reactions, lowest barriers found (electronic energies, gas phase; products apart; closed-shell steps only; from a machine-learned potential)

reaction, reaction energy, barrier (kcal/mol)
O=CCC(=O)c1ccc(Cl)cc1 >> C=C(O)c1ccc(Cl)cc1.[C-]#[O+]  9.5 ± 0.8  43.1 ± 0.8
O=CCC(=O)c1ccc(Cl)cc1 >> O=C/C=C(/O)c1ccc(Cl)cc1  6.1 ± 0.8  57.0 ± 0.8
O=CCC(=O)c1ccc(Cl)cc1 >> O=C1C[C@@H]2O[C@@H]3C=C1[C@H]2C=C3Cl  51.2 ± 0.9  64.4 ± 0.8
O=CCC(=O)c1ccc(Cl)cc1 >> O=C(/C=C\O)c1ccc(Cl)cc1  -5.2 ± 0.8  69.7 ± 0.8
O=CCC(=O)c1ccc(Cl)cc1 >> Clc1ccccc1.O=C=CC=O  23.5 ± 0.8  79.3 ± 0.9
O=CCC(=O)c1ccc(Cl)cc1 >> O=C1C=COC2CC(Cl)=CC=C12  21.3 ± 0.8  108.6 ± 0.8
CP1=NC=[NH+]C=1[O-] >> CP1=NC=NC=1O  10.5 ± 0.5  50.3 ± 0.5
CP1=NC=[NH+]C=1[O-] >> CC([O-])=P#[N+]C=N  41.4 ± 0.5  60.7 ± 2.1
CP1=NC=[NH+]C=1[O-] >> C[NH+]1C=NP=C1[O-]  43.2 ± 0.5  80.1 ± 2.1
CP1=NC=[NH+]C=1[O-] >> C/P=N/CN=C=O  24.9 ± 0.5  83.0 ± 0.6
CC(=O)CC(=O)C(F)F >> C/C(O)=C/C(=O)C(F)F  -5.2 ± 0.6  57.5 ± 0.6
CC(=O)CC(=O)C(F)F >> C=C(O)C(F)F.C=C=O  34.6 ± 0.6  58.2 ± 0.6
CC(=O)CC(=O)C(F)F >> C/C(O)=C\C(=O)C(F)F  4.8 ± 0.6  63.2 ± 0.6
CC(=O)CC(=O)C(F)F >> CC(=O)/C=C(/O)C(F)F  3.8 ± 0.6  63.9 ± 0.6
CC(=O)CC(=O)C(F)F >> C=C1CC(O)(C(F)F)O1  20.4 ± 0.6  64.3 ± 0.6
CC(=O)CC(=O)C(F)F >> CC(=O)/C=C(\O)C(F)F  -4.7 ± 0.6  65.2 ± 0.6
CC(=O)CC(=O)C(F)F >> CC1(O)CC(=C(F)F)O1  30.0 ± 0.6  66.0 ± 0.6
CC(=O)CC(=O)C(F)F >> C.O=C=CC(=O)C(F)F  18.9 ± 0.6  85.3 ± 0.6
CC(=O)CC(=O)C(F)F >> CC(=O)C=C=O.FCF  18.6 ± 0.6  94.2 ± 0.6
CC1N=C(F)C=CC12CC2 >> CC1=NC(F)=CCC12CC2  2.6 ± 0.7  49.9 ± 0.7
CC1N=C(F)C=CC12CC2 >> CCC1=C=CC(F)=NC1C  35.6 ± 0.7  67.1 ± 2.1
CC1N=C(F)C=CC12CC2 >> CC1C=C(F)N=CC12CC2  6.4 ± 0.7  67.1 ± 0.7
CC1N=C(F)C=CC12CC2 >> C=CC1(/C=C\C(=N)F)CC1  20.6 ± 0.7  70.1 ± 0.7
CC1N=C(F)C=CC12CC2 >> CC1=N[C@@]2(F)C[C@H]2C12CC2  15.1 ± 0.7  71.5 ± 0.7
CC1N=C(F)C=CC12CC2 >> C[C@@H]1N=C(F)[C@@H]2C=C1CC2  31.9 ± 0.7  85.8 ± 2.1
CC1N=C(F)C=CC12CC2 >> CC1N=C=C=CC12CC2.F  83.3 ± 0.7  93.6 ± 0.7
COC(=O)CC(=O)[Si](C)(C)C >> COC(=O)/C=C(/O)[Si](C)(C)C  1.0 ± 0.8  58.7 ± 0.8
COC(=O)CC(=O)[Si](C)(C)C >> CO/C(O)=C/C(=O)[Si](C)(C)C  24.2 ± 0.8  65.3 ± 0.8
COC(=O)CC(=O)[Si](C)(C)C >> CO.C[Si](C)(C)C(=O)C=C=O  34.5 ± 0.8  70.8 ± 0.8
COC(=O)CC(=O)[Si](C)(C)C >> COC1(O)CC(=O)[Si](C)(C)C1  11.1 ± 0.8  82.1 ± 0.8
C=NCN/C(=C\N)N(C)C >> C=NCC(N)C(=N)N(C)C  -14.3 ± 0.7  21.8 ± 0.7
N[C@@]12CO[C@]1(Br)C2 >> C=C1OCC1(N)Br  -19.0 ± 0.5  29.7 ± 0.5
N[C@@]12CO[C@]1(Br)C2 >> C=O.NC1=C(Br)C1  27.3 ± 0.5  65.1 ± 2.1
N[C@@]12CO[C@]1(Br)C2 >> COC1(Br)CC1=N  3.5 ± 0.5  90.6 ± 2.1
CCC(O)C(F)=C=O >> O=C[C@@]1(F)CC[C@@H]1O  -12.2 ± 0.6  51.2 ± 2.1
CCC(O)C(F)=C=O >> O=C[C@@]1(F)CC[C@H]1O  -14.1 ± 0.6  51.8 ± 0.6
CCC(O)C(F)=C=O >> C[C@@H]1[C@@H](O)[C@]1(F)C=O  -3.7 ± 0.6  56.7 ± 2.1
CCC(O)C(F)=C=O >> CCC=O.OC#CF  52.0 ± 0.6  58.0 ± 0.6
CCC(O)C(F)=C=O >> CCC=O.O=C=CF  16.6 ± 0.6  60.9 ± 0.6
CCC(O)C(F)=C=O >> CCC(=O)/C(F)=C/O  -23.4 ± 0.6  62.6 ± 0.6
CCC(O)C(F)=C=O >> CCC1OC(O)=C1F  9.5 ± 0.6  67.3 ± 0.6
CCC(O)C(F)=C=O >> C/C=C/C(F)=C=O.O  9.2 ± 0.6  67.8 ± 0.6
C=C1OC(=C=C=O)CS1 >> O=C1C#CCSC(=O)C1  7.4 ± 0.6  55.3 ± 0.7
C=C1OC(=C=C=O)CS1 >> C#CSCC(O)=C=C=O  24.2 ± 0.6  71.2 ± 0.6
C=C1OC(=C=C=O)CS1 >> O=C=C1C[C@@]23O[C@@]12CS3  51.5 ± 0.7  82.3 ± 2.1
O=C(O)C(=O)CC(=O)C(=O)O >> O=C(O)C1=CC(=O)C(O)(O)O1  6.8 ± 0.5  45.5 ± 0.5
O=C(O)C(=O)CC(=O)C(=O)O >> O=C1CC(O)(C(=O)O)OC1=O  -4.2 ± 0.4  45.8 ± 0.4
O=C(O)C(=O)CC(=O)C(=O)O >> O=C1CC(=O)C(O)(O)OC1=O  9.9 ± 0.5  52.4 ± 0.5
O=C(O)C(=O)CC(=O)C(=O)O >> O=C(O)C(=O)/C=C(/O)C(=O)O  3.5 ± 0.5  65.5 ± 0.5
O=C(O)C(=O)CC(=O)C(=O)O >> C=C=O.O=C(O)C(=O)C(=O)O  30.2 ± 0.4  75.4 ± 0.5
O=C(O)C(=O)CC(=O)C(=O)O >> CC(=O)C(=O)OC(=O)C(=O)O  3.7 ± 0.5  93.5 ± 0.5
C=CP(=[OH+])=C(C)[S-] >> C=C([S-])P(=[OH+])=CC  26.7 ± 0.5  50.0 ± 0.5
C=CP(=[OH+])=C(C)[S-] >> [CH2-]C1=P2(O)C(C)[S+]12  -4.6 ± 0.5  54.0 ± 0.5
C=CP(=[OH+])=C(C)[S-] >> C#C.C/C(S)=P/O  41.8 ± 0.5  58.4 ± 0.5
C=CP(=[OH+])=C(C)[S-] >> C/C=P/O.C=C=S  31.4 ± 0.5  60.3 ± 0.5
C=CP(=[OH+])=C(C)[S-] >> C=CP(O)C(=C)S  6.4 ± 0.5  61.9 ± 0.5
C=CP(=[OH+])=C(C)[S-] >> C=C1SCCP1O  -13.2 ± 0.5  62.5 ± 0.5
C=CP(=[OH+])=C(C)[S-] >> C=CP=O.CC=S  25.5 ± 0.5  77.5 ± 0.5
CC(=O)C(Cl)=C(C)C >> C=C(C)/C(Cl)=C(/C)O  9.6 ± 0.6  32.1 ± 0.6
CC(=O)C(Cl)=C(C)C >> CC1=C(Cl)C(C)(C)O1  20.7 ± 0.6  49.0 ± 0.6
CC(=O)C(Cl)=C(C)C >> C=C(O)C(Cl)=C(C)C  13.3 ± 0.6  67.8 ± 0.6
CC(=O)C(Cl)=C(C)C >> CC1=C(Cl)C(C)CO1  3.3 ± 0.6  69.8 ± 0.6
CC(=O)C(Cl)=C(C)C >> C.C=C(C)C(Cl)=C=O  30.9 ± 0.6  85.9 ± 0.6
CC(=O)C(Cl)=C(C)C >> CC1=C(Cl)C(C)(O)C1  15.2 ± 0.6  90.8 ± 0.6